Calculated reactions and barriers (electronic energies, gas phase; products apart; closed-shell steps only)

C=C(F)[C@](C)(F)[C@@:1](SC)([CH3:2])[Cl:3] → C=C(F)C(C)(F)[C:1](SC)=[CH2:2].[ClH:3] (loss of hydrogen chloride): broken C1–Cl3, C2–H4; formed Cl3–H4; activation energy 38.3 ± 0.8 kcal/mol, ΔE +18.3 ± 0.8 kcal/mol

CS[C@:3](Cl)([C@@:2](C)(F)C(F)=[CH2:1])[CH3:4] → C/[C:2](F)=C(\F)[CH3:1].CS[C:3](Cl)=[CH2:4] (fragmentation): broken C2–C3, C4–H5; formed C1–H5; activation energy 62.1 ± 0.8 kcal/mol, ΔE +23.2 ± 0.8 kcal/mol

C=C(F)[C@@:1]([C@](C)(Cl)SC)([CH3:2])[F:3] → C=C(F)[C:1](C(C)(Cl)SC)=[CH2:2].[FH:3] (loss of hydrogen fluoride): broken C1–F3, C2–H4; formed F3–H4; activation energy 62.9 ± 0.8 kcal/mol, ΔE +12.8 ± 0.8 kcal/mol

CS[C@@](C)(Cl)[C@](C)(F)[C:2](=[CH2:1])[F:3] → CS[C@@](C)(Cl)[C@](C)(F)[C:2]#[CH:1].[FH:3] (loss of hydrogen fluoride): broken C1–H4, C2–F3; formed F3–H4; activation energy 78.5 ± 0.8 kcal/mol, ΔE +27.6 ± 0.8 kcal/mol

C[C@@](F)(C(F)=[CH2:1])[C@](C)(Cl)[S:2][CH3:3] → C[C@@](F)(/C(F)=[CH:1]/[CH3:3])[C@](C)(Cl)[SH:2] (rearrangement): broken C1–H4, S2–C3; formed C1–C3, S2–H4; activation energy 79.6 ± 2.1 kcal/mol, ΔE -3.0 ± 0.8 kcal/mol

Cl[C:2]1([F:1])C=NOC[CH2:3]1 → Cl[C:2]1=[CH:3]CON=C1.[FH:1] (loss of hydrogen fluoride): broken F1–C2, C3–H4; formed F1–H4; activation energy 66.3 ± 0.6 kcal/mol, ΔE +13.1 ± 0.6 kcal/mol

F[C:1]1(Cl)C=N[O:2][CH2:3][CH2:4]1 → F/[C:1](Cl)=C\N=[O:2].[CH2:3]=[CH2:4] (retro-[4+2] cycloaddition): broken C1–C4, O2–C3; activation energy 72.5 ± 0.6 kcal/mol, ΔE +53.8 ± 2.1 kcal/mol

F[C:1]1([Cl:2])CCON=[CH:3]1 → F[C:1]1=[C:3]=NOCC1.[ClH:2] (loss of hydrogen chloride): broken C1–Cl2, C3–H4; formed Cl2–H4; activation energy 74.7 ± 2.2 kcal/mol, ΔE +62.2 ± 0.6 kcal/mol

FC1(Cl)[CH:1]=N[O:2][CH2:3][CH2:4]1 → FC(Cl)([CH2:1]N=[O:2])[CH:4]=[CH2:3] (rearrangement): broken O2–C3, C4–H5; formed C1–H5; activation energy 88.0 ± 0.6 kcal/mol, ΔE +25.4 ± 0.6 kcal/mol

FC1(Cl)CC[O:3][N:2]=[CH:1]1 → FC1(Cl)CC[O:3][C:1]1=[NH:2] (rearrangement): broken C1–H4, N2–O3; formed C1–O3, N2–H4; activation energy 97.2 ± 0.6 kcal/mol, ΔE -35.9 ± 0.6 kcal/mol

OC/C=[CH:3]\[BH:2]C#[CH:1] → OC/C=[CH:3]\[CH:1]=C=[BH:2] ([1,3] shift of a group): broken B2–C3; formed C1–C3; activation energy 68.4 ± 0.5 kcal/mol, ΔE +22.9 ± 0.5 kcal/mol

C#CB/C=[CH:1]\[CH2:2][OH:3] → C#CBC=[CH2:1].[CH2:2]=[O:3] (loss of formaldehyde): broken C1–C2, O3–H4; formed C1–H4; activation energy 73.5 ± 2.1 kcal/mol, ΔE +18.0 ± 0.5 kcal/mol

C(/C[OH:5])=[CH:4]/[BH:3][C:2]#[CH:1] → C1=[CH:4][C:2](=[BH:3])[CH2:1][O:5]C1 (rearrangement): broken B3–C4, O5–H6; formed C1–O5, C1–H6, C2–C4; activation energy 74.2 ± 0.5 kcal/mol, ΔE +14.7 ± 0.5 kcal/mol

C[NH:1][C@H:2]([C@@H](Cl)CN)[NH2:3] → C[NH2:1].NCC(Cl)[CH:2]=[NH:3] (loss of methylamine): broken N1–C2, N3–H4; formed N1–H4; activation energy 57.0 ± 0.6 kcal/mol, ΔE +18.7 ± 0.6 kcal/mol

CN[C@@H:1](N)[C@H:2](CN)[Cl:3] → CN/[C:1](N)=[CH:2]/CN.[ClH:3] (loss of hydrogen chloride): broken C1–H4, C2–Cl3; formed Cl3–H4; activation energy 57.5 ± 0.6 kcal/mol, ΔE +10.7 ± 0.6 kcal/mol

CN[C@@H](N)[C@@H:1]([Cl:2])[CH2:3]N → CN[C@@H](N)[CH2:1][C@H:3](N)[Cl:2] (rearrangement): broken C1–Cl2, C3–H4; formed C1–H4, Cl2–C3; activation energy 62.5 ± 0.6 kcal/mol, ΔE -4.0 ± 0.6 kcal/mol

C[NH:1][C@@H](N)[C@@H:2](Cl)CN → C[NH2+:1]C(N)[C-:2](Cl)CN ([1,3] hydrogen shift): broken C2–H3; formed N1–H3; activation energy 66.4 ± 0.6 kcal/mol, ΔE +60.6 ± 0.6 kcal/mol

C/N=C/C(C=C(C)[CH3:2])=[CH2:1] → C/N=C/C(=C/C(C)=[CH2:2])[CH3:1] ([1,5] hydrogen shift): broken C2–H3; formed C1–H3; activation energy 38.0 ± 0.6 kcal/mol, ΔE -1.3 ± 0.6 kcal/mol

C=C(/C=N/C)[CH:1]=[C:2](C)[CH3:3] → C=C(/C=N/C)[C@@H:1]1[C@@H:2](C)[CH2:3]1 (rearrangement): broken C3–H4; formed C1–C3, C2–H4; activation energy 72.9 ± 0.6 kcal/mol, ΔE +8.6 ± 0.6 kcal/mol

C=N[NH:1][CH2:2][NH2:3] → C=N[N:1]=[CH2:2].[NH3:3] (loss of ammonia): broken N1–H4, C2–N3; formed N3–H4; activation energy 51.1 ± 0.3 kcal/mol, ΔE +11.8 ± 0.3 kcal/mol

N(=[CH2:1])[NH:2][CH2:3][NH2:4] → N([CH3:1])=[NH:2].[CH2:3]=[NH:4] (fragmentation): broken N2–C3, N4–H5; formed C1–H5; activation energy 56.8 ± 0.4 kcal/mol, ΔE +23.1 ± 0.3 kcal/mol

NC[NH:3][N:2]=[CH2:1] → NC[NH2:3].[CH:1]#[N:2] (loss of hydrogen cyanide): broken C1–H4, N2–N3; formed N3–H4; activation energy 59.5 ± 0.4 kcal/mol, ΔE -12.4 ± 0.3 kcal/mol

C=N[NH:1][CH2:2][NH2:3] → C=N[NH2:1].[CH2:2]=[NH:3] (fragmentation): broken N1–C2, N3–H4; formed N1–H4; activation energy 64.0 ± 0.3 kcal/mol, ΔE +20.8 ± 0.3 kcal/mol

NC[NH:2]N=[CH2:1] → NC/[N:2]=N/[CH3:1] ([1,3] hydrogen shift): broken N2–H3; formed C1–H3; activation energy 66.6 ± 0.3 kcal/mol, ΔE -1.1 ± 0.3 kcal/mol

S=C1C=N[N:2]=C1S[CH3:1] → [S-]c1cn[nH:2]c1[S+]=[CH2:1] ([1,4] hydrogen shift): broken C1–H3; formed N2–H3; activation energy 41.1 ± 0.6 kcal/mol, ΔE +12.5 ± 2.1 kcal/mol

S=C1C=N[N:3]=C1[S:2][CH3:1] → S=C1C=N[N:3]([CH3:1])C1=[S:2] ([1,3] shift of a group): broken C1–S2; formed C1–N3; activation energy 61.4 ± 0.6 kcal/mol, ΔE -13.1 ± 0.6 kcal/mol

CSC1=N[N:1]=[CH:2]C1=S → CSC1=N[NH+:1]=[C:2]=C1[S-] ([1,2] hydrogen shift): broken C2–H3; formed N1–H3; activation energy 76.8 ± 0.6 kcal/mol, ΔE +30.2 ± 0.6 kcal/mol

S=C1[C:2](S[CH3:1])=NN=[CH:3]1 → S=C1[C:2]2(N=N[CH2:3]1)S[CH2:1]2 (rearrangement): broken C1–H4; formed C1–C2, C3–H4; activation energy 78.7 ± 0.7 kcal/mol, ΔE +4.3 ± 0.6 kcal/mol

CSC1=NN=[CH:1]C1=[S:2] → CSC1=NN=[C:1]=C1[SH:2] ([1,3] hydrogen shift): broken C1–H3; formed S2–H3; activation energy 84.3 ± 2.1 kcal/mol, ΔE +61.3 ± 2.1 kcal/mol

CN[Si:1]1(C)[CH2:2][C:3]1=O → CN[Si:1](C)=[CH2:2].[O+]#[C-:3] (retro-[2+1] cycloaddition): broken Si1–C3, C2–C3; activation energy 7.6 ± 0.5 kcal/mol, ΔE -2.5 ± 0.5 kcal/mol

CN[Si]1(C)C(=[O:2])[CH2:1]1 → CN[Si]1(C)C([OH:2])=[CH:1]1 ([1,3] hydrogen shift): broken C1–H3; formed O2–H3; activation energy 67.5 ± 0.5 kcal/mol, ΔE -3.4 ± 0.5 kcal/mol

C#C[C:1]12[CH-][S+:2]1[O:3]2 → C#C[C:1](C=[S:2])=[O:3] (rearrangement): broken C1–S2, S2–O3; activation energy 25.3 ± 2.1 kcal/mol, ΔE -21.9 ± 0.4 kcal/mol

C(#[CH:1])[C:2]12[CH-][S+:3]1[O:4]2 → C1=[CH:1][O:4][C:2]=1C=[S:3] (rearrangement): broken C2–S3, S3–O4; formed C1–O4; activation energy 76.8 ± 2.1 kcal/mol, ΔE +52.3 ± 2.0 kcal/mol

O=CC1=[CH:1][C@H]2C[C@:2]1(S)[CH2:3]2 → O=CC1=[C:2](S)C[C@@H]2[C@H:1]1[CH2:3]2 ([1,3] shift of a group): broken C2–C3; formed C1–C3; activation energy 37.1 ± 0.6 kcal/mol, ΔE -20.4 ± 0.6 kcal/mol

C(=[O:1])[C:2]1=C[C@@H]2C[C@@:3]1([SH:4])C2 → C(C1C[C:3](=[S:4])C1)=[C:2]=C[OH:1] (rearrangement): broken C2–C3, S4–H5; formed O1–H5; activation energy 41.8 ± 0.6 kcal/mol, ΔE +20.2 ± 0.6 kcal/mol

O=CC1=C[C@@H]2C[C@@:1]1([SH:2])[CH2:3]2 → O=CC1=CC([CH3:3])C[C:1]1=[S:2] (rearrangement): broken C1–C3, S2–H4; formed C3–H4; activation energy 64.1 ± 0.6 kcal/mol, ΔE -30.8 ± 0.7 kcal/mol

O=C[C:1]1=C[C@@H]2C[C@@:2]1([SH:3])C2 → O=C/[CH:1]=C/C1C[C:2](=[S:3])C1 (rearrangement): broken C1–C2, S3–H4; formed C1–H4; activation energy 76.6 ± 0.6 kcal/mol, ΔE -3.0 ± 0.6 kcal/mol

NC[C@@H]1CC2=C[NH:1][C@H:2]21 → NCC1CC(C=[NH:1])=[CH:2]1 (ring opening): broken N1–C2; activation energy 22.4 ± 0.6 kcal/mol, ΔE -37.7 ± 0.6 kcal/mol

NC[C@@H:1]1C[C:2]2=C[NH:3][C@@H:4]12 → NC[C@@H:1]1C[C@@:2]12C=[N:3][CH2:4]2 (rearrangement): broken C1–C4, N3–H5; formed C1–C2, C4–H5; activation energy 66.4 ± 0.6 kcal/mol, ΔE -23.5 ± 0.6 kcal/mol

O=[C:1]=C1CO[CH:2]1[F:3] → O=[C:1](C1=[CH:2]OC1)[F:3] ([1,3] shift of a group): broken C2–F3; formed C1–F3; activation energy 38.4 ± 0.5 kcal/mol, ΔE -15.7 ± 0.5 kcal/mol

O=C=[C:1]1[CH2:2][O:3][CH:4]1F → F[CH:4]=[O:3].O=C=[C:1]=[CH2:2] (retro-[2+2] cycloaddition): broken C1–C4, C2–O3; activation energy 42.5 ± 0.5 kcal/mol, ΔE +8.0 ± 0.5 kcal/mol

O=C=[C:1]1[CH2:2][O:3][CH:4]1F → O=C=[C:1]=[CH:4]F.[CH2:2]=[O:3] (retro-[2+2] cycloaddition): broken C1–C2, O3–C4; activation energy 49.7 ± 0.5 kcal/mol, ΔE +22.6 ± 0.5 kcal/mol

O=[C:1]=C1C(F)O[CH2:2]1 → O=[CH:1]C1=[CH:2]OC1F ([1,3] hydrogen shift): broken C2–H3; formed C1–H3; activation energy 78.1 ± 0.5 kcal/mol, ΔE +0.2 ± 0.5 kcal/mol

O=[C:1]=C1CO[CH:2]1F → O=[CH:1]C1=[C:2](F)OC1 ([1,3] hydrogen shift): broken C2–H3; formed C1–H3; activation energy 79.4 ± 0.6 kcal/mol, ΔE -2.0 ± 0.5 kcal/mol